Substituent effects on [R]C=C=O with boron trifluoride, computed (gas phase, no zero-point energy; relative to separate molecules; lowest routes found; ±0.6 kcal/mol)

R = fluoro: FB(F)F.O=C=CF → O=C(F)C(F)B(F)F

R,barrier / kcal/mol,reaction energy / kcal/mol
fluoro,10.0,-6.0
ethyl,14.0,0.2
aminomethyl,15.2,0.6
H,15.8,0.9
difluoromethyl,18.1,3.2